Calculated reactions, lowest barriers found (electronic energies, gas phase; relative to the pair in contact; products in contact; machine-learned potential, ±4 kJ/mol)

{"reactant": "COc1ccc(CC=O)cc1.[Br-]", "reactions_kj_mol": [{"product": "CBr.O=CCc1ccc([O-])cc1", "barrier": 137, "reaction_energy": 104, "type": "substitution at carbon"}]}